Loss of hydrogen cyanide, calculated reaction energy (electronic energies, gas phase; products apart; closed-shell steps only)

reaction energy in kJ/mol
- O/N=C\[SiH3] → C#N.O[SiH3]: -204 ± 1
- C=NN(CC)/C(N)=C\[SiH2]S → C#N.CC/N=C(\N)C[SiH2]S: -100 ± 3
- C[Si](C)(C)/C=N/O → C#N.C[Si](C)(C)O: -215 ± 2
- O=C(O)/C=N\O → C#N.O=C(O)O: -153 ± 2
- COC(=O)/C=N\O → C#N.COC(=O)O: -132 ± 2
- COCC(=O)C(=O)COC=N → C#N.COCC(=O)C(=O)CO: 37 ± 3
- N#C/C=N\O → C#N.N#CO: -47 ± 1
- N=CNC(F)Cl → C#N.NC(F)Cl: 49 ± 2
- C=NCC(C)C1(F)CC1 → C#N.CC(C)C1(F)CC1: 3 ± 3
- N=CC#CSN → C#CSN.C#N: 58 ± 2
- CN([SiH3])CP(N)CC=N → C#N.CN([SiH3])CP(C)N: 35 ± 3
- O=C1N=CCN1 → C#N.CN=C=O: 90 ± 2